Calculated start, saddle point and product (gas phase, electronic energies; from a machine-learned potential, ±0.5 kcal/mol)

O=C1N=CCP1S → OC1=P(=S)CC=N1 ([1,4] hydrogen shift)

11
reactant, positions in Å
O 0.87 1.73 -1.80
C 0.77 0.92 -0.93
N 1.09 1.21 0.44
C 0.72 0.26 1.22
C 0.02 -0.97 0.70
P 0.19 -0.86 -1.13
S -1.76 -0.53 -1.85
H 0.92 0.36 2.28
H 0.49 -1.87 1.11
H -1.02 -0.98 1.02
H -2.06 0.57 -1.13

11
transition state, 17.3 kcal/mol above the reactant
O -0.28 1.52 -1.61
C 0.30 0.66 -0.92
N 1.29 0.94 -0.00
C 1.13 0.11 0.98
C -0.03 -0.83 0.95
P -0.28 -1.07 -0.93
S -2.10 -0.58 -1.68
H 1.86 0.10 1.78
H 0.15 -1.75 1.50
H -0.94 -0.35 1.32
H -1.21 0.90 -1.91

11
product, 14.6 kcal/mol relative to the reactant
O 0.07 1.61 -1.84
C 0.20 0.72 -0.88
N 1.15 0.97 0.09
C 1.03 0.11 1.05
C -0.05 -0.91 0.99
P -0.56 -0.84 -0.80
S -2.36 -1.02 -1.50
H 1.78 0.10 1.84
H 0.25 -1.88 1.36
H -0.93 -0.57 1.55
H -0.69 1.35 -2.38

Changing bonds at start, saddle and product (Å; atoms numbered as listed): S7-H11 1.34, 1.75, 3.03; O1-H11 3.22, 1.16, 0.97


C=CC(N)OC(=O)CS(C)(=O)=O → C=C=CN.CS(=O)(=O)CC(=O)O

23
reactant, positions in Å
C 1.87 3.44 1.33
C 1.08 2.37 1.41
C 0.13 1.94 0.34
O 0.32 0.49 0.13
C -0.35 -0.32 0.94
O -0.99 0.01 1.90
C -0.21 -1.76 0.49
N 0.31 2.62 -0.88
S -0.84 -1.95 -1.18
C -1.22 -3.68 -1.24
O -2.08 -1.22 -1.25
O 0.21 -1.70 -2.11
H 2.54 3.69 2.14
H 1.85 4.08 0.46
H 1.08 1.74 2.30
H -0.90 2.06 0.68
H -0.80 -2.39 1.16
H 0.83 -2.07 0.48
H 1.23 2.45 -1.26
H -0.38 2.33 -1.56
H -0.31 -4.25 -1.04
H -1.57 -3.86 -2.25
H -2.00 -3.90 -0.52

23
transition state, 41.7 kcal/mol above the reactant
C 1.07 3.59 1.84
C 0.66 2.70 0.94
C 0.51 2.77 -0.45
O 0.84 0.07 -0.60
C 0.32 -0.40 0.41
O 0.10 0.21 1.51
C -0.09 -1.88 0.41
N 1.52 2.78 -1.29
S -1.35 -2.20 -0.81
C -1.68 -3.92 -0.55
O -2.52 -1.46 -0.43
O -0.82 -2.06 -2.13
H 1.18 3.31 2.88
H 1.28 4.62 1.58
H 0.36 1.46 1.27
H -0.47 2.69 -0.90
H -0.49 -2.17 1.37
H 0.77 -2.49 0.14
H 2.45 2.71 -0.93
H 1.37 2.51 -2.25
H -0.77 -4.48 -0.75
H -2.45 -4.18 -1.26
H -2.03 -4.07 0.47

23
product, 24.9 kcal/mol relative to the reactant
C 0.41 3.62 2.33
C 0.50 3.30 1.07
C 0.59 3.07 -0.23
O 1.01 0.02 -1.16
C 0.55 -0.50 -0.18
O 0.24 0.13 0.95
C 0.23 -1.98 -0.09
N 1.77 3.04 -0.98
S -1.27 -2.30 -1.03
C -1.75 -3.89 -0.41
O -2.25 -1.35 -0.61
O -0.92 -2.45 -2.41
H 0.38 2.86 3.11
H 0.36 4.66 2.65
H 0.39 1.09 0.82
H -0.32 2.91 -0.80
H 0.04 -2.27 0.94
H 1.03 -2.56 -0.54
H 2.60 3.08 -0.41
H 1.80 2.23 -1.58
H -0.96 -4.61 -0.61
H -2.64 -4.16 -0.98
H -1.98 -3.81 0.64

Bond lengths, start to saddle to product (Å; atoms in order): C2-H15 1.08, 1.31, 2.23; C3-O4 1.48, 2.72, 3.22; O6-H15 2.73, 1.30, 0.98


FC1=[NH+]C=CC1.O → OC1CCC(F)=[NH+]1 (addition)

14
reactant, positions in Å
C 0.58 -1.77 0.78
C 1.09 -1.54 -0.61
C 0.51 -0.22 -0.91
N -0.18 0.24 0.08
C -0.15 -0.71 1.15
F 0.65 0.43 -2.01
H 0.79 -2.64 1.37
H 2.18 -1.51 -0.69
H -0.68 1.15 0.09
H -0.68 -0.49 2.06
O -1.49 2.60 0.20
H -1.10 3.47 0.29
H 0.75 -2.28 -1.34
H -2.43 2.75 0.08

14
transition state, 74.0 kcal/mol above the reactant
C -0.29 -1.03 0.42
C 0.55 -1.10 -0.84
C 1.01 0.29 -0.97
N 0.66 1.04 0.01
C -0.15 0.30 0.95
F 1.67 0.77 -1.96
H -0.28 -1.86 1.11
H 1.44 -1.74 -0.75
H 0.86 2.03 0.07
H -0.02 0.59 1.99
O -1.71 0.83 0.60
H -2.29 1.03 1.35
H 0.04 -1.40 -1.75
H -1.65 -0.29 0.29

14
product, -1.1 kcal/mol relative to the reactant
C -0.46 -1.04 0.34
C 0.48 -1.07 -0.87
C 0.98 0.32 -0.93
N 0.55 1.08 0.01
C -0.43 0.39 0.92
F 1.78 0.76 -1.83
H -0.16 -1.76 1.09
H 1.33 -1.74 -0.76
H 0.78 2.06 0.07
H -0.03 0.45 1.92
O -1.67 0.99 0.80
H -1.82 1.61 1.52
H 0.00 -1.31 -1.82
H -1.49 -1.26 0.05

Changing bonds at start, saddle and product (Å; atoms numbered as listed): O11-H14 0.96, 1.17, 2.37; C1-H14 5.47, 1.56, 1.09; C5-O11 3.70, 1.69, 1.37